Calculated reaction path (gas phase, electronic energies; ±0.5 kcal/mol)

CC(=O)Cl.O=N[O-] → C=C([O-])Cl.O=NO (hydrogen transfer between molecules)

10
reactant, positions in Å
C -0.573 -0.088 -0.373
C -0.218 -0.620 -1.705
O -0.183 -0.080 -2.759
Cl 0.267 -2.384 -1.626
H 0.337 0.075 0.234
H -1.079 0.865 -0.486
H -1.181 -0.798 0.178
O -0.133 1.053 2.543
N 1.115 1.189 2.547
O 1.729 0.677 1.569

10
transition state, 10.8 kcal/mol above the reactant
C -0.662 -0.147 -0.393
C -0.085 -0.566 -1.602
O 0.244 -0.030 -2.617
Cl 0.380 -2.442 -1.487
H 0.455 0.287 0.495
H -1.213 0.784 -0.486
H -1.121 -0.916 0.210
O -0.231 1.137 2.521
N 0.967 1.136 2.318
O 1.346 0.646 1.160

10
product, 10.0 kcal/mol relative to the reactant
C -0.785 -0.166 -0.460
C -0.151 -0.544 -1.624
O 0.227 -0.034 -2.640
Cl 0.343 -2.471 -1.465
H 0.589 0.338 0.589
H -1.276 0.799 -0.485
H -1.154 -0.926 0.206
O -0.153 1.113 2.532
N 1.029 1.133 2.328
O 1.411 0.648 1.140

Changing bonds at start, saddle and product (Å; atoms numbered as listed): C1-H5 1.11, 1.49, 1.80; H5-O8 2.55, 2.30, 2.22